[R]CCCl with bromide (substitution at carbon): computed barriers against R (gas phase, electronic energies; relative to the pair in contact; products in contact; lowest routes found; machine-learned potential)

R = chloro: ClCCCl.[Br-] → ClCCBr.[Cl-]

| R | barrier (kJ/mol) | reaction energy (kJ/mol) |
|---|---|---|
| fluoro | 92 ± 1 | 26 ± 2 |
| H | 82 ± 1 | 28 ± 2 |
| allyl | 77 ± 2 | 26 ± 2 |
| hydroxymethyl | 85 ± 2 | 42 ± 2 |
| chloro | 91 ± 1 | 26 ± 2 |
| bromo | 90 ± 1 | 26 ± 2 |
| cyclobutyl | 84 ± 2 | 33 ± 3 |
| 2-hydroxyethyl | 97 ± 2 | 48 ± 2 |
| fluoromethyl | 88 ± 2 | 23 ± 2 |
| chloromethyl | 81 ± 2 | 26 ± 2 |